Isomers by computed energy, kcal/mol (gas phase, no zero-point energy; best shapes found; ±0.7 kcal/mol)

CCNCO[SiH]1CCCN1  0
CCNOC[SiH]1CCCN1  66
CCNOC[Si@@H]1C[C@H]1CN  115

CO/C(F)=N/SC(=S)CS  0
CO/C(F)=N\SCC(=S)S  5
CO[C@@]1(F)NS[C@]2(CS2)S1  5
CO/C(F)=N/SC1(S)CS1  9
CO/C(F)=N/[SH+]C(=S)C[S-]  47
CO/C(F)=N/S[C-]1C[S+]1S  51